Computed reactions, easiest found (electronic energies, gas phase; relative to the pair in contact; products in contact; machine-learned potential, ±1.8 kJ/mol)

Reactant: CC(=N)CO.[NH4+]
Product: CC(=[NH2+])CO.N
Reaction energy: -35 kJ/mol
Barrier: 24 kJ/mol